Computed reactions, easiest found (electronic energies, gas phase; reactants and products apart; machine-learned potential, ±0.6 kcal/mol)

Reactions of NN.O=C(O)CCF

| product | barrier (kcal/mol) | reaction energy (kcal/mol) |
|---|---|---|
| NNC(=O)CCF.O | 32.5 | -7.3 |
| NNC(O)(O)CCF | 35.8 | -4.4 |
| F.NNCCC(=O)O | 60.4 | -7.0 |
| NNCCF.O[C]O | 97.7 | 52.6 |
| NNCCF.O=CO | 99.2 | 10.1 |